Lowest calculated barriers found (gas phase, no zero-point energy; relative to separate molecules; machine-learned potential)

Start: C1=CCC=C1.COc1ccco1
* CO[C@@]12C=C[C@@H](O1)[C@@H]1C=CC[C@@H]12, Ea = 22.2 ± 0.5 kcal/mol, ΔE -14.1 ± 0.5 kcal/mol
* COC1=C[C@@H]2[C@H](O1)[C@H]1C=C[C@@H]2C1, Ea = 24.2 ± 0.5 kcal/mol, ΔE -18.7 ± 0.5 kcal/mol
* CO[C@@]12OC=C[C@@H]1[C@H]1C=C[C@@H]2C1, Ea = 27.2 ± 0.6 kcal/mol, ΔE -19.2 ± 0.5 kcal/mol
* COC1(C2C=CC=C2)C=CCO1, Ea = 39.5 ± 0.5 kcal/mol, ΔE -9.2 ± 0.5 kcal/mol
* COc1occc1C1C=CCC1, Ea = 45.8 ± 0.5 kcal/mol, ΔE -19.0 ± 0.5 kcal/mol
* COc1cc(C2C=CCC2)co1, Ea = 47.5 ± 0.6 kcal/mol, ΔE -20.4 ± 0.5 kcal/mol
* CO[C@@H]1OC=C[C@H]1C1C=CC=C1, Ea = 49.5 ± 2.1 kcal/mol, ΔE -11.5 ± 0.5 kcal/mol
* C1=CC(COc2ccco2)CC1, Ea = 59.3 ± 0.5 kcal/mol, ΔE -21.3 ± 0.5 kcal/mol

* * *

Start: Brc1ccco1.C=C/C=C/OC
* CO/C=C/[C@@H]1C[C@]2(Br)C=C[C@H]1O2, Ea = 26.4 ± 0.8 kcal/mol, ΔE -13.7 ± 0.8 kcal/mol
* CO[C@@H]1C=CC[C@@]2(Br)OC=C[C@@H]12, Ea = 27.4 ± 0.9 kcal/mol, ΔE -27.7 ± 0.8 kcal/mol
* CO[C@@H]1C=CC[C@H]2OC(Br)=C[C@@H]12, Ea = 28.2 ± 0.9 kcal/mol, ΔE -23.6 ± 0.8 kcal/mol
* C=C[C@@H]1[C@@H](OC)[C@@H]2C=C[C@@]1(Br)O2, Ea = 29.4 ± 0.8 kcal/mol, ΔE -9.8 ± 0.8 kcal/mol
* CO[C@@H]1C=CC[C@H]2C=C(Br)O[C@H]21, Ea = 30.1 ± 0.8 kcal/mol, ΔE -23.4 ± 0.8 kcal/mol
* C=C(/C=C/OC)C1(Br)C=CCO1, Ea = 58.1 ± 0.8 kcal/mol, ΔE -12.1 ± 0.8 kcal/mol
* C=C=C[C@@H](OC)[C@@H]1C=C(Br)OC1, Ea = 58.7 ± 0.8 kcal/mol, ΔE 8.5 ± 0.8 kcal/mol

* * *

Start: C#N.FCc1ccco1
* FC[C@@]12C=C[C@@H](C=N1)O2, Ea = 33.0 ± 0.6 kcal/mol, ΔE 13.7 ± 0.6 kcal/mol
* FC[C@@]12C=C[C@@H](N=C1)O2, Ea = 33.6 ± 0.7 kcal/mol, ΔE 14.6 ± 0.7 kcal/mol
* N#CC1(CF)C=CCO1, Ea = 45.3 ± 0.6 kcal/mol, ΔE -4.3 ± 0.6 kcal/mol
* N#C[C@@H]1C=C[C@@H](CF)O1, Ea = 46.0 ± 0.6 kcal/mol, ΔE -5.0 ± 0.6 kcal/mol
* N=CC1C=CO/C1=C\F, Ea = 46.4 ± 0.6 kcal/mol, ΔE 10.5 ± 0.6 kcal/mol
* N=CC1C=CO/C1=C/F, Ea = 46.7 ± 0.6 kcal/mol, ΔE 11.3 ± 0.6 kcal/mol
* C=NC1C=CO/C1=C/F, Ea = 53.6 ± 0.6 kcal/mol, ΔE 18.9 ± 0.6 kcal/mol
* C=NC1C=CO/C1=C\F, Ea = 53.8 ± 0.7 kcal/mol, ΔE 19.3 ± 0.6 kcal/mol